Computed reactions and their energies (electronic energies, gas phase; closed-shell steps only; ±0.03 eV)

# C[C@H]1SC(F)(F)N2C[C@H]12

| product | reaction energy (eV) | kind |
|---|---|---|
| CC1SC(F)(F)[NH+]2[CH-]C12 | 2.50 | [1,2] hydrogen shift |